Calculated relative energies of isomers, kcal/mol (gas phase, electronic energies; best shapes found)

NC1(CO)CCNC1  0.0
CCNCC(=N)CO  9.0 ± 0.6
NC1(CO)[CH-]C[NH2+]C1  68.8 ± 0.6
[NH3+]C1([CH-]O)CCNC1  69.0 ± 0.6

---

CC[C@@]1(C)CS[C@@](C)(N)C1  0.0
CC[C@@]1(C)CSC[C@H](N)C1  1.0 ± 0.7
CC[C@@]1(C)C[C@H](N)C[C@@H]1S  6.1 ± 0.7
C=C(N)CC(C)(CC)CS  17.4 ± 0.7
C[C@@H]1C[C-]([NH3+])C[C@@]1(C)CS  69.1 ± 0.7
[CH-]=C([NH3+])CC(C)(CC)CS  89.1 ± 0.7

---

C=C1CO[Si@@H](CC)[C@@H](C)C1  0.0
C=C(C=O)CC(C)[SiH2]CC  36.9 ± 0.7
C=C1COC(C)([SiH2]CC)C1  42.4 ± 0.7
CC[Si@@H]1[C@]2(C)CO[C@@]1(C)C2  43.0 ± 0.7
C=C(C)COC(=C)[SiH2]CC  53.5 ± 0.7
C=C(CO)C/C(C)=[SiH]\CC  69.6 ± 0.7
C=C(C)CO/C(C)=[SiH]\CC  78.9 ± 0.7

---

FC1(Cl)C=CCC1  0.0
C=C/C=C\C(F)Cl  19.7 ± 0.5
C=CC/C=C(/F)Cl  24.4 ± 0.5
F/C(Cl)=C/C1CC1  30.7 ± 0.5

---

C/C=C1/SCC=CC1C  0.0
CC[C@@]12SC=C[C@@H]1[C@@H]2C  3.6 ± 0.6
C=C/C=C(C)\C(S)=C/C  12.7 ± 0.6
C=CC1[C@@H](C)C(=S)[C@@H]1C  17.2 ± 0.6
C=CCC(C)C(=S)C=C  17.4 ± 0.6

---

CC1=C(N)CCC1N  0.0
CC1=CCCC1(N)N  0.6 ± 0.6
CC/C(N)=C(/C)C=N  9.6 ± 0.6
C=C(N)/C(C)=C(\C)N  11.8 ± 0.6
C/C=C(/N)CCC=N  15.7 ± 0.6
C[C@@]12N[C@@H]1CC[C@H]2N  19.1 ± 0.6
CCC(N)C(C)=C=N  24.8 ± 0.6

---

C=C(SC)C(=C)[SiH](C)O  0.0
C=C1[C@@H](SC)CO[Si@@H]1C  1.0 ± 0.6
CSC1=C([SiH](C)O)CC1  4.1 ± 0.6
C=C(SC)/C(C)=[Si](/C)O  18.5 ± 0.6
C=C(SC)[C@@]1(C)C[Si@H]1O  21.1 ± 0.6
C=[S+][C-](C)C(=C)[SiH](C)O  28.4 ± 0.6
C=C(/C(C)=[S+]/C)[Si-](C)O  42.1 ± 2.1
C=C(/C(C)=[S+]\C)[Si-](C)O  44.6 ± 2.1

---

CCC1OC(C)=CC1=O  0.0
CCc1oc(C)cc1O  8.5 ± 0.4
C/C=C1\OC(C)C=C1O  17.9 ± 0.4
CC1C=C(O)C2(CC2)O1  34.4 ± 0.4
C=C=C/C(O)=C(\O)CC  47.0 ± 0.4

---

CB(C)C#N  0.0
CBCC#N  15.6 ± 0.4
CB1N=C1C  19.9 ± 0.3
C=[B-](C)C#[NH+]  43.8 ± 0.3

---

C=C[C@@H](CC)[C@H](C)/N=C/O  0.0
C=NC(=C)[C@@H](CC)[C@H](C)O  12.1 ± 0.7
C=C1[C@@H](CC)[C@H](C)N1CO  14.3 ± 0.7